Computed reactions and barriers (gas phase, no zero-point energy; machine-learned potential)

C[C:1]1(C=O)N=C(CCl)[CH2:2]1>>C/[C:1](C=O)=N/C(CCl)=[CH2:2]
broken C1–C2
ΔE = -14 ± 3 kJ/mol   barrier 110 ± 3 kJ/mol

C[C:1]1(C=O)N=C(CCl)[CH2:2]1>>C/[C:1](C=O)=N\C(CCl)=[CH2:2]
broken C1–C2
ΔE = -23 ± 3 kJ/mol   barrier 159 ± 3 kJ/mol

O=C[C:2]1([CH3:1])CC(CCl)=[N:3]1>>O=C[C:2](CC(CCl)=[NH:3])=[CH2:1]
broken C1–H4, C2–N3; formed N3–H4
ΔE = -41 ± 3 kJ/mol   barrier 177 ± 9 kJ/mol

CC1([CH:1]=[O:2])CC([CH2:3]Cl)=[N:4]1>>C[C@@]12C/C(=[CH:3]\Cl)[N:4]1[C@@H:1]2[OH:2]
broken C3–H5; formed C1–N4, O2–H5
ΔE = 103 ± 3 kJ/mol   barrier 214 ± 3 kJ/mol

CC1([CH:1]=[O:2])[CH2:3]C(CCl)=[N:4]1>>C[C@]12[C@@H:1]([OH:2])[N:4]1C(CCl)=[CH:3]2
broken C3–H5; formed C1–N4, O2–H5
ΔE = 136 ± 3 kJ/mol   barrier 228 ± 3 kJ/mol